Addition: 15 computed examples (electronic energies, gas phase; relative to separate molecules; closed-shell steps only)

barrier, reaction energy in kJ/mol
C=C1C=NC1.PC1C=CC1 → C=C1C=N[C@@H]1[C@H]1CC[C@@H]1P: 125 ± 3, -134 ± 3
C=C1NC(=C=O)S1.NCC(=O)NO → CC1=[NH+]/C(=C(/[O-])O/C(CN)=N\O)S1: 74 ± 4, -111 ± 4
C=C(C)OC(C)=O.[CH2-][S+](C)C → C=C(C)OC(C)([O-])C[S+](C)C: 40 ± 3, -25 ± 3
C#CC(=N)Br.ClC1=[C-][S+]=CC1 → [NH-]C(Br)=C=CC1=C(Cl)CC=[S+]1: 17 ± 3, -143 ± 9
C=CNPC.N[C@@H]1C[C@@H]1Cl → CPN[C@@H](C)N[C@@H]1C[C@@H]1Cl: 226 ± 3, -75 ± 3
C=C(N)OC=N.CN1CC1=C=O → CN1CC1(C=O)CC(=N)OC=N: 168 ± 4, -212 ± 4
BN(N)/C=N/C.C#CC#CNC → BN(N)C(N=C)/C(C#C)=C/NC: 173 ± 4, -136 ± 4
CC(=C=O)CO.O/N=C(/O)Br → C/C(=C\O)C(=O)N(O)C(O)Br: 178 ± 3, -139 ± 3
C=C1NC1=O.CN(O)CN=N → C=C1NC1(O)ON(C)CN=N: 182 ± 3, -57 ± 3
O=c1[nH]c(P)cs1.[O+]#C[BH-]1CS1 → O=C[BH-]1C[S+]1Pc1csc(=O)[nH]1: 111 ± 4, -35 ± 4
C=C1NC1=O.CN(O)CN=N → CN(O)/C=N\NC1(C)NC1=O: 154 ± 3, -159 ± 3
C=NC(S)OC.CSN=C(F)F → C=NC(OC)SC(F)(F)NSC: 177 ± 4, -77 ± 4
C=C(C)CCF.O=C1CSNS1 → CC(C)(CCF)C1SNSC1=O: 298 ± 4, -100 ± 4
C=CNPC.N[C@@H]1C[C@@H]1Cl → CP[NH2+][CH-]C[C@@]1(N)C[C@@H]1Cl: 335 ± 3, 162 ± 3
N#CC1(O)NN1.O=NCOF → N=C(O/N=C/OF)C1(O)NN1: 164 ± 4, -120 ± 3